Isomers by computed energy, kcal/mol (gas phase, electronic energies; best shapes found; ±0.7 kcal/mol)

CC(=O)N1CC1F < CC(=O)C1CN1F < C/C(O)=C1/CN1F
0.0, 48.3, 67.8

CC(N=N)c1ccncc1 < NN1CC1c1ccncc1 < N=NC/C=C1/C=CN=CC1 < N=NC/C=C1\C=CN=CC1 < [NH3+]N1CC1=C1C=C[N-]C=C1
0.0, 16.1, 31.1, 31.8, 76.9